Easiest reactions found, calculated (gas phase, no zero-point energy; reactants and products apart; ±2 kJ/mol)

O=CCB(O)S.OCC1CO1
  O=CCB(S)OCC(O)CO   barrier 112 kJ/mol; reaction energy -109 kJ/mol
  OB(S)C[C@H](O)OC[C@H]1CO1   barrier 149 kJ/mol; reaction energy -43 kJ/mol
  CC(=O)CB(O)S.O=CCO   barrier 266 kJ/mol; reaction energy -132 kJ/mol


C[C@H]1C[C@@H](Cl)OC1=O
  CC(CC=O)C(=O)Cl   barrier 169 kJ/mol; reaction energy 47 kJ/mol
  CC1C=COC1=O.Cl   barrier 204 kJ/mol; reaction energy 79 kJ/mol
  CC(C=O)CC(=O)Cl   barrier 308 kJ/mol; reaction energy 47 kJ/mol
  CC1=C(O)OC(Cl)C1   barrier 344 kJ/mol; reaction energy 92 kJ/mol
  CC(/C=C/Cl)C(=O)O   barrier 352 kJ/mol; reaction energy 43 kJ/mol